Calculated barriers (gas phase, no zero-point energy; relative to separate molecules; from a machine-learned potential, ±0.6 kcal/mol)

Reactant: O=C1C=CC(=O)N1.S
Product: O=C1C=CC(O)(S)N1
Barrier: 33 kcal/mol

Reactant: O=C1C=CC(=O)N1.S
Product: NC(=O)/C=C\C(=O)S
Barrier: 42 kcal/mol

Reactant: O=C1C=CC(=O)N1.S
Product: O=C1CC(S)C(=O)N1
Barrier: 50 kcal/mol

Reactant: O=C1C=C(F)C(=O)N1.S
Product: O=C1C=C(F)C(O)(S)N1
Barrier: 36 kcal/mol

Reactant: O=C1C=C(F)C(=O)N1.S
Product: O=C1NC(O)(S)C=C1F
Barrier: 36 kcal/mol

Reactant: O=C1C=C(F)C(=O)N1.S
Product: O=C1CC(F)(S)C(=O)N1
Barrier: 50 kcal/mol

Reactant: O=C1C=C(F)C(=O)N1.S
Product: O=C1NC(O)=CC1(F)S
Barrier: 52 kcal/mol

Reactant: O=C1C=C(F)C(=O)N1.S
Product: O=C1NC(=O)[C@@H](S)[C@@H]1F
Barrier: 59 kcal/mol